Isomers, calculated energies in kcal/mol (gas phase, electronic energies; best shapes found; machine-learned potential, ±0.6 kcal/mol)

isomer,energy
O=C(Cl)C1OC1=O,0.0
O=C1O[C@@]2(Cl)O[C@@H]12,24.7
O=C1O/C1=C(/O)Cl,28.0

---

isomer,energy
C=C1CCPC(=O)C1=N,0.0
C=C1CCPC2=C1NO2,57.4
C=C1CCPC12[C]NO2,88.9